Computed reactions, easiest found (gas phase, no zero-point energy; relative to separate molecules; ±0.5 kcal/mol)

Reactions of O.O=C1C=CC(=O)O1
* O=C(O)/C=C\C(=O)O, barrier 39 kcal/mol, ΔE = -11 kcal/mol
* O=C1C=CC(O)(O)O1, barrier 41 kcal/mol, ΔE = -3 kcal/mol
* O=C1CC(O)C(=O)O1, barrier 52 kcal/mol, ΔE = -11 kcal/mol
* O=C1OC(O)=CC1O, barrier 83 kcal/mol, ΔE = 11 kcal/mol